Easiest reactions found, calculated (gas phase, no zero-point energy; products apart; closed-shell steps only; from a machine-learned potential)

reaction, barrier, reaction energy (kJ/mol)
C#CCC(=C)C1CC1>>C#CC/C(C)=C/C=C,258 ± 8,-44 ± 1
C#CCC(=C)C1CC1>>C=C(C1C=C1)C1CC1,309 ± 1,83 ± 1
C=CC[C@@H]1C[C@@H]1Cl>>C=CCC/C=C\Cl,264 ± 2,-32 ± 2
C=CC[C@@H]1C[C@@H]1Cl>>C=CC.ClC1C=C1,291 ± 2,186 ± 2
C=CC[C@@H]1C[C@@H]1Cl>>C=CCC1C=C1.Cl,329 ± 2,180 ± 2